Computed reactions, easiest found (electronic energies, gas phase; reactants and products apart; closed-shell steps only)

Start: C1=NC=NSN=1.FC12[BH2-][S+]1C2

| product | barrier (kJ/mol) | reaction energy (kJ/mol) |
|---|---|---|
| FC1([BH2-][N+]2=CN=C=NS2)CS1 | -5 ± 3 | -53 ± 3 |
| FC1CS[BH-]1[N+]1=C=NC=NS1 | 79 ± 3 | -133 ± 3 |

---

Start: N#CC(=O)C(=O)C#COC=N

| product | barrier (kJ/mol) | reaction energy (kJ/mol) |
|---|---|---|
| C#N.N#CC(=O)C(=O)C=C=O | 64 ± 3 | -141 ± 3 |

---

Start: S=C1OC[C@H](Cl)[C@@]1(Cl)Br

| product | barrier (kJ/mol) | reaction energy (kJ/mol) |
|---|---|---|
| ClSC1=C(Br)C(Cl)CO1 | 241 ± 9 | 44 ± 3 |
| Cl.S=C1OC=CC1(Cl)Br | 277 ± 3 | 65 ± 3 |
| S=C1O[C@H](Cl)C[C@@]1(Cl)Br | 334 ± 3 | -12 ± 3 |
| S=C1OCC(Cl)(Cl)C1Br | 335 ± 3 | -8 ± 3 |
| O=C[C@H](Cl)[C@@](Cl)(Br)C=S | 348 ± 3 | 64 ± 3 |
| S=C1OC[C@@]1(Cl)[C@H](Cl)Br | 366 ± 3 | 54 ± 3 |

---

Start: C=C1C(C)=C(C)C1CC

| product | barrier (kJ/mol) | reaction energy (kJ/mol) |
|---|---|---|
| C=C=C(C)/C(C)=C/CC | 176 ± 2 | 33 ± 2 |
| CCC1=C(C)C(C)=C1C | 357 ± 2 | 131 ± 2 |
| CC/C=C(/C)C1(C)C=C1 | 414 ± 8 | 139 ± 2 |

---

Start: C/C=C(/P)C(N)CC

| product | barrier (kJ/mol) | reaction energy (kJ/mol) |
|---|---|---|
| C=C[C-](P)C([NH3+])CC | 201 ± 2 | 195 ± 2 |
| CC[C@H](N)[C@@H]1P[C@@H]1C | 207 ± 2 | -14 ± 2 |
| CCC(=P)C(N)CC | 246 ± 2 | -6 ± 2 |
| CC[C@H]1N[C@]1(P)CC | 325 ± 2 | 36 ± 2 |
| CC[C@]1(P)[C@@H](C)[C@@H]1N | 338 ± 9 | 27 ± 2 |
| C[C@H]1CC[C@H](N)[C@H]1P | 414 ± 2 | -62 ± 2 |
| C/C=C(/P)C=N.CC | 433 ± 2 | 59 ± 2 |

---

Start: CC=C=CC=S.Oc1nnon1

| product | barrier (kJ/mol) | reaction energy (kJ/mol) |
|---|---|---|
| CC=C=CC(S)Oc1nnon1 | 133 ± 4 | -33 ± 4 |
| CC(/C=C/C=S)Oc1nnon1 | 195 ± 4 | -115 ± 4 |

---

Start: O=C1SSC1=S.OC1CC1(Cl)Cl

| product | barrier (kJ/mol) | reaction energy (kJ/mol) |
|---|---|---|
| O[C@]1(O[C@@H]2CC2(Cl)Cl)SSC1=S | 160 ± 4 | -17 ± 4 |
| O=C(SS)C(=S)OC1CC1(Cl)Cl | 163 ± 4 | -56 ± 4 |

---

Start: C[C@]1(F)CCC[C@H]1Cl

| product | barrier (kJ/mol) | reaction energy (kJ/mol) |
|---|---|---|
| CC1=CCCC1Cl.F | 241 ± 2 | 51 ± 2 |
| CC1(F)C=CCC1.Cl | 279 ± 2 | 72 ± 2 |
| C[C@H]1CCC[C@]1(F)Cl | 345 ± 2 | 1 ± 2 |
| C[C@H]1[C@@H](F)CC[C@H]1Cl | 359 ± 2 | 13 ± 2 |
| C=C(F)CCCCCl | 465 ± 2 | 82 ± 2 |